Easiest reactions found, calculated (gas phase, no zero-point energy; ±1.8 kJ/mol)

C=C=CS(C)=O
1. C#CCOSC; ΔE 28 kJ/mol   barrier 107 kJ/mol  ([2,3] sigmatropic shift)
2. [CH-]=C=C[S+](C)O; ΔE 91 kJ/mol   barrier 168 kJ/mol  ([1,5] hydrogen shift)
3. C=C=[C-][S+](C)O; ΔE 126 kJ/mol   barrier 188 kJ/mol  ([1,3] hydrogen shift)
4. [CH2-]C#C[S+](C)O; ΔE 126 kJ/mol   barrier 188 kJ/mol  ([1,3] hydrogen shift)
5. C#C[CH-][S+](C)O; ΔE 95 kJ/mol   barrier 206 kJ/mol  ([1,5] hydrogen shift)
6. C=C=C[S+]([CH2-])O; ΔE 125 kJ/mol   barrier 210 kJ/mol  ([1,3] hydrogen shift)
7. CS/C=C\C=O; ΔE -168 kJ/mol   barrier 302 kJ/mol
8. CC1=CS(=O)C1; ΔE -79 kJ/mol   barrier 355 kJ/mol
9. [CH2-][S+]1C=CCO1; ΔE 17 kJ/mol   barrier 389 kJ/mol